Loss of acetone, calculated (gas phase, electronic energies; products apart; closed-shell steps only; ±3 kJ/mol)

barrier, reaction energy in kJ/mol
CC(C)(O)C(=C=S)C=S>>CC(C)=O.S=CC#CS  158  +119
CC(O)C#CC(C)(C)O>>C#CC(C)O.CC(C)=O  327  +50
CC(C)(O)C(=C=S)C=S>>CC(C)=O.S=C=C=CS  118  +97
CC/C(=C(\O)F)C(C)(C)O>>CC(C)=O.CC/C=C(\O)F  320  +32
C=NC(C)(C)O>>C=N.CC(C)=O  189  +51